Calculated barriers for different R in [R]C#N with pyridine ([4+2] cycloaddition) (electronic energies, gas phase; relative to separate molecules; lowest routes found; ±0.8 kcal/mol)

R = fluoro: N#CF.c1ccncc1 → FC1=N[C@@H]2C=C[C@H]1C=N2

R,barrier / kcal/mol,reaction energy / kcal/mol
trifluoromethyl,32,6
difluoromethyl,33,7
fluoro,33,-5
carbamoyl,33,6
methoxycarbonyl,36,9
chloro,37,7
phenyl,42,16